Lowest calculated barriers found (electronic energies, gas phase; products apart; closed-shell steps only)

OCSCBr

| product | barrier (kJ/mol) | reaction energy (kJ/mol) |
|---|---|---|
| C=O.SCBr | 226 ± 1 | 84 ± 2 |
| CO.S=CBr | 303 ± 8 | 102 ± 1 |
| C=S.OCBr | 344 ± 2 | 104 ± 1 |

* * *

Nc1ccc(CSCCl)cc1

| product | barrier (kJ/mol) | reaction energy (kJ/mol) |
|---|---|---|
| N=C1C=CC(CSCCl)=CC1 | 337 ± 3 | 112 ± 3 |
| NC1=C[C@@H]2C(=CC1)CS[C@@H]2Cl | 369 ± 3 | 61 ± 3 |
| NC1C=CC(=CSCCl)C=C1 | 433 ± 3 | 137 ± 3 |

* * *

OB(O)CSCc1ccccc1

| product | barrier (kJ/mol) | reaction energy (kJ/mol) |
|---|---|---|
| C=C1C=CC=CC1.OB(O)C=S | 244 ± 4 | 246 ± 4 |
| OB1CSC[C@@H]2C=CC=C[C@H]2O1 | 342 ± 4 | 128 ± 4 |
| OB(O)CS/C=C1/C=CC=CC1 | 385 ± 4 | 132 ± 4 |
| OB(O)CSCC1=C=CC=CC1 | 477 ± 4 | 323 ± 4 |

* * *

CSCSCc1ccc(C#N)cc1

| product | barrier (kJ/mol) | reaction energy (kJ/mol) |
|---|---|---|
| C=C1C=CC(C#N)=CC1.CSC=S | 244 ± 4 | 191 ± 4 |
| CS[C@@H]1SCC2=CCC(C#N)=C[C@@H]21 | 356 ± 9 | 69 ± 4 |

* * *

COC(=O)CSCCl

| product | barrier (kJ/mol) | reaction energy (kJ/mol) |
|---|---|---|
| C=C(O)OC.S=CCl | 236 ± 2 | 187 ± 2 |
| CO/C(O)=C\SCCl | 301 ± 2 | 112 ± 2 |
| COC(=O)CCSCl | 318 ± 3 | -2 ± 2 |
| CO.O=C=CSCCl | 323 ± 2 | 170 ± 2 |
| C=O.O=CCSCCl | 362 ± 2 | 147 ± 2 |

* * *

COCSCCN

| product | barrier (kJ/mol) | reaction energy (kJ/mol) |
|---|---|---|
| C=S.COCCN | 317 ± 2 | 105 ± 2 |
| C=[S+][CH-]CN.CO | 329 ± 2 | 207 ± 2 |

* * *

CC(C)CSCC(N)=O

| product | barrier (kJ/mol) | reaction energy (kJ/mol) |
|---|---|---|
| CC(C)CSCC(=N)O | 207 ± 3 | 54 ± 3 |
| C=C(N)O.CC(C)C=S | 230 ± 3 | 189 ± 3 |
| CC(C)CS/C=C(\N)O | 264 ± 3 | 81 ± 3 |
| CC(C)CSC=C=O.N | 313 ± 3 | 157 ± 3 |
| CC(C)C.NC(=O)C=S | 320 ± 9 | 99 ± 3 |
| CC(C)[C@@H]1SC[C@]1(N)O | 338 ± 3 | 88 ± 3 |
| CC1(C)CSCC1(N)O | 343 ± 3 | 25 ± 3 |
| CSCC(C)C.N=C=O | 362 ± 3 | 74 ± 3 |

* * *

COCCSC

| product | barrier (kJ/mol) | reaction energy (kJ/mol) |
|---|---|---|
| C=CSC.CO | 284 ± 2 | 59 ± 2 |
| C=COC.CS | 308 ± 2 | 78 ± 2 |
| C=C.COSC | 382 ± 9 | 136 ± 2 |
| COC(C)SC | 387 ± 2 | -18 ± 2 |

* * *

O=CCSCCl

| product | barrier (kJ/mol) | reaction energy (kJ/mol) |
|---|---|---|
| C=CO.S=CCl | 204 ± 2 | 119 ± 2 |
| O/C=C/SCCl | 276 ± 2 | 31 ± 2 |
| C=C=O.SCCl | 296 ± 9 | 89 ± 2 |
| O=C1CSC1Cl.[H][H] | 396 ± 2 | 118 ± 2 |

* * *

CCCSCc1ccc(Cl)cc1

| product | barrier (kJ/mol) | reaction energy (kJ/mol) |
|---|---|---|
| C=C1C=CC(Cl)=CC1.CCC=S | 250 ± 4 | 221 ± 4 |
| C=CC.SCc1ccc(Cl)cc1 | 321 ± 4 | 102 ± 4 |
| CC[C@@H]1SCC2=CCC(Cl)=C[C@@H]21 | 362 ± 9 | 56 ± 4 |
| C[C@@H]1CSCC2=C[C@@H]1C(Cl)=CC2 | 372 ± 4 | 166 ± 4 |

* * *

CSCSCC=O

| product | barrier (kJ/mol) | reaction energy (kJ/mol) |
|---|---|---|
| C=CO.CSC=S | 197 ± 2 | 88 ± 2 |
| C=[S+]/C=C\[O-].CS | 226 ± 2 | 190 ± 2 |
| CSC1CSCO1 | 275 ± 2 | -1 ± 2 |
| CSCS/C=C/O | 300 ± 2 | 39 ± 2 |
| C=C=O.CSCS | 301 ± 9 | 91 ± 2 |
| C=S.CSCC=O | 303 ± 9 | 111 ± 2 |
| CSCS/C=C\O | 309 ± 2 | 35 ± 2 |

* * *

CSCSCC1CC1

| product | barrier (kJ/mol) | reaction energy (kJ/mol) |
|---|---|---|
| C=C(C)CSCSC | 302 ± 9 | -36 ± 2 |
| CSCSC1CCC1 | 313 ± 9 | -13 ± 2 |
| CC/C=C/SCSC | 337 ± 9 | -32 ± 2 |